Computed reactions and their energies (electronic energies, gas phase; relative to separate molecules; closed-shell steps only; ±0.03 eV)

BC[CH:1]=[O:2].C/[N:3]=C(\O)[SH:4]>>BC[CH:1]([OH:2])[N:3](C)C(O)=[S:4]
broken S4-H5; formed C1-N3, O2-H5
ΔE = -1.21 eV

BC1=[N:3][CH2:4]1.C[C@H]1N[C@@H]1[CH:1]=[S:2]>>BC1=[CH:4][N:3]1[C@@H:1]([C@H]1N[C@@H]1C)[SH:2]
broken C4-H5; formed C1-N3, S2-H5
ΔE = 0.25 eV

CC1([C:2](C[NH2:3])=[CH2:1])CCC1>>CC1([C:2]2([CH3:1])C[NH:3]2)CCC1
broken N3-H4; formed C1-H4, C2-N3
ΔE = 0.32 eV

C1C[C:1]2=[C:2](O1)OO2.ClCC/[N:4]=C/[SH:3]>>ClCC[N:4](C=[S:3])[C@:2]12OCC[C@H:1]1OO2
broken S3-H5; formed C1-H5, C2-N4
ΔE = -3.49 eV